Calculated relative energies of isomers, kcal/mol (gas phase, no zero-point energy; best shapes found; ±0.6 kcal/mol)

Cc1csc(N)c1  0.0
CC1=CC(=N)SC1  3.4
CC1=CSC(=N)C1  7.8
C/C(C=C=N)=C/S  36.5
CC(C=S)C=C=N  41.9
CC(=C=CN)C=S  44.2

C=C(Cl)C(=O)C1COC1=O  0.0
O=C1OC[C@H]1[C@@]1(O)C=C1Cl  39.9
O=C1O[C@@]2(C=C2Cl)[C@@H]1CO  40.5
O=C1OCC1/C(O)=C/[C]Cl  47.8

CC1=C(CN)C(Cl)CC1  0.0
C=C/C(C)=C(/CN)CCl  19.9
CC1(/C(=C/Cl)CN)CC1  28.0
CC1(C2(CCl)CN2)CC1  35.6

CO[C@]1(Br)SCC[C@@H]1N  0.0
COC(=S)C(N)CCBr  3.1
CO/C(Br)=C(/N)CCS  18.4
COCCC(N)C(=S)Br  18.6
CO[C-]1C(N)CC[S+]1Br  20.3